Calculated reaction path (gas phase, electronic energies; from a machine-learned potential, ±2 kJ/mol)

C#CC/C=N\[OH2+] → C=C1CC=N[OH+]1

Start (Å)
C -0.354 0.622 1.235
C 0.730 0.953 0.249
N -1.013 -0.451 1.401
O -0.510 -1.530 0.453
C 0.438 0.411 -1.079
C 0.131 -0.088 -2.135
H -0.688 1.371 1.946
H 1.678 0.559 0.627
H 0.834 2.035 0.190
H -1.220 -2.193 0.461
H -0.358 -1.148 -0.473
H -0.108 -0.477 -3.098

Saddle point (Å), 40 kJ/mol above the start
C -0.389 0.756 1.209
C 0.861 0.782 0.352
N -1.101 -0.282 1.399
O -0.600 -1.377 0.686
C 0.583 0.290 -0.976
C 0.194 -0.275 -2.008
H -0.713 1.653 1.715
H 1.671 0.203 0.798
H 1.205 1.812 0.217
H -1.143 -2.110 0.997
H -0.274 -0.991 -1.210
H 0.080 -0.432 -3.063

Product (Å), -108 kJ/mol from the start
C -0.247 0.990 1.389
C 0.669 0.858 0.217
N -1.007 0.013 1.668
O -0.610 -1.040 0.628
C 0.160 -0.385 -0.431
C 0.250 -0.945 -1.618
H -0.329 1.850 2.042
H 1.699 0.756 0.566
H 0.615 1.723 -0.441
H -1.442 -1.451 0.330
H -0.223 -1.884 -1.858
H 0.838 -0.455 -2.379

Changing bonds at start, saddle and product (Å; atoms numbered as listed): O4–H11 1.01, 1.96, 2.65; O4–C5 2.65, 2.63, 1.47; C6–H11 2.03, 1.17, 1.08


[OH2+]/N=C\Cc1ccco1 → C#N.C=C1C=CC=[O+]1.O

Start (Å)
C -0.129 -1.730 -1.209
C -1.059 -1.120 -0.195
N 1.087 -2.071 -1.078
O 1.528 -1.814 0.359
C -0.670 0.285 0.111
C -1.236 1.496 -0.055
C -0.303 2.468 0.448
C 0.779 1.794 0.880
O 0.580 0.436 0.689
H -0.458 -1.912 -2.227
H -2.069 -1.125 -0.594
H -1.052 -1.734 0.710
H 2.477 -2.013 0.336
H 1.348 -0.822 0.588
H -2.208 1.688 -0.476
H -0.434 3.534 0.480
H 1.712 2.073 1.331

Saddle point (Å), 59 kJ/mol above the start
C -0.103 -1.567 -1.381
C -0.990 -1.035 -0.154
N 1.038 -1.995 -1.353
O 1.520 -2.103 0.734
C -0.641 0.339 0.119
C -1.254 1.534 -0.189
C -0.427 2.554 0.323
C 0.646 1.923 0.886
O 0.536 0.578 0.766
H -0.580 -1.517 -2.363
H -2.025 -1.134 -0.462
H -0.730 -1.722 0.647
H 2.251 -2.719 0.610
H 1.918 -1.246 0.927
H -2.195 1.644 -0.701
H -0.594 3.615 0.290
H 1.521 2.282 1.398

Product (Å), -123 kJ/mol from the start
C -0.224 -1.623 -3.595
C -0.713 -0.708 0.322
N -0.363 -1.238 -2.518
O 1.137 -2.872 1.625
C -0.418 0.596 0.460
C -1.080 1.784 0.053
C -0.299 2.844 0.445
C 0.812 2.272 1.077
O 0.765 0.967 1.093
H -0.097 -1.981 -4.592
H -1.634 -0.983 -0.166
H -0.048 -1.477 0.702
H 1.164 -3.809 1.423
H 1.711 -2.773 2.385
H -2.021 1.808 -0.472
H -0.474 3.896 0.313
H 1.671 2.728 1.542

Bond lengths, start to saddle to product (Å; atoms in order): C1–C2 1.51, 1.61, 4.05; N3–O4 1.53, 2.14, 4.70